Loss of methanethiol, calculated (gas phase, electronic energies; products apart; closed-shell steps only)

reaction energy, barrier in kcal/mol
CSC(C)(P)NN → C/C(P)=N\N.CS: 11.7 ± 0.5, 43.8 ± 0.5
CCSC(O)SC → CCSC=O.CS: 5.2 ± 0.5, 43.9 ± 0.5
CSC1(O)COCCO1 → CS.O=C1COCCO1: 4.2 ± 0.7, 48.0 ± 0.6
CN/C(SS)=C(\N)OC → CNC(=S)C(N)=O.CS: -31.6 ± 0.7, 48.2 ± 0.8
CSC(N)/C(N)=C/F → CS.N=C/C(N)=C/F: 14.0 ± 0.6, 50.3 ± 0.6
CPOC(=S)C(O)SC → CPOC(=S)C=O.CS: 19.0 ± 0.6, 53.0 ± 0.6
CSCCCBr → C=CCBr.CS: 24.4 ± 0.4, 71.4 ± 0.4
CSC1(C)CC=COC1 → C=C1CC=COC1.CS: 25.9 ± 0.7, 71.9 ± 0.7
COP(=O)(OC)O[C@H]1C[C@@H](SC)CO1 → COP(=O)(OC)OC1CC=CO1.CS: 22.4 ± 1.0, 75.7 ± 2.2
CSC(Br)CCOc1ccccc1 → Br/C=C/COc1ccccc1.CS: 26.2 ± 0.9, 76.2 ± 2.2
CSCCC(Br)CCl → C=CC(Br)CCl.CS: 24.3 ± 0.6, 77.6 ± 0.6
CC(S)CS → CC=S.CS: 23.3 ± 0.4, 83.1 ± 2.0